Calculated reactions and barriers (gas phase, electronic energies; products apart; from a machine-learned potential)

reactant: ClC[CH:2](C#[CH:1])[O:3][CH3:4]
product: ClC[CH:2]=C=[CH2:1].[O:3]=[CH2:4]
bonds: broken C2–O3, C4–H5; formed C1–H5
barrier: 48 ± 1 kcal/mol
reaction energy: 8 ± 1 kcal/mol

reactant: C#C[CH:1](OC)[CH2:2][Cl:3]
product: C#C[C:1](OC)=[CH2:2].[ClH:3]
bonds: broken C1–H4, C2–Cl3; formed Cl3–H4
barrier: 63 ± 1 kcal/mol
reaction energy: 12 ± 1 kcal/mol

reactant: C[O:3][CH:2](C#[CH:1])CCl
product: C[O:3][CH:1]=C=[CH:2]CCl
bonds: broken C2–O3; formed C1–O3
barrier: 66 ± 1 kcal/mol
reaction energy: -3 ± 1 kcal/mol

reactant: C#C[CH:1]([CH2:2]Cl)[O:3]C
product: C#C/[CH:1]=[CH:2]/Cl.C[OH:3]
bonds: broken C1–O3, C2–H4; formed O3–H4
barrier: 71 ± 1 kcal/mol
reaction energy: 14 ± 1 kcal/mol

reactant: COC([C:2]#[CH:1])[CH2:3][Cl:4]
product: COC1/[C:2](=[CH:1]/[Cl:4])[CH2:3]1
bonds: broken C3–Cl4; formed C1–Cl4, C2–C3
barrier: 77 ± 2 kcal/mol
reaction energy: 5 ± 1 kcal/mol


reactant: C[C:2](=C=[CH2:1])[PH:3][CH3:4]
product: C[C:2]#C[CH3:1].[PH:3]=[CH2:4]
bonds: broken C2–P3, C4–H5; formed C1–H5
barrier: 43 ± 1 kcal/mol
reaction energy: 28 ± 1 kcal/mol

reactant: C=[C:1]=C(C)[PH:2]C
product: C=[CH:1]/C(C)=[P:2]/C
bonds: broken P2–H3; formed C1–H3
barrier: 46 ± 1 kcal/mol
reaction energy: -14 ± 1 kcal/mol

reactant: CC(=[C:2]=[CH2:1])[PH:3]C
product: CC1=[C:2]([CH3:1])[P:3]1C
bonds: broken P3–H4; formed C1–H4, C2–P3
barrier: 59 ± 2 kcal/mol
reaction energy: -4 ± 1 kcal/mol

reactant: C=C=[C:1]([CH3:2])[PH:3]C
product: C=C=[C:1]=[P:3]C.[CH4:2]
bonds: broken C1–C2, P3–H4; formed C2–H4
barrier: 80 ± 2 kcal/mol
reaction energy: 23 ± 1 kcal/mol

reactant: CC(=C=[CH2:1])[PH:2][CH3:3]
product: CC(C#[CH:1])=[PH:2].[CH4:3]
bonds: broken C1–H4, P2–C3; formed C3–H4
barrier: 83 ± 1 kcal/mol
reaction energy: 23 ± 1 kcal/mol


reactant: CNN(C)[C@@](C)(Br)[C@@H:1]([OH:2])[Br:3]
product: CNN(C)C(C)(Br)[CH:1]=[O:2].[BrH:3]
bonds: broken C1–Br3, O2–H4; formed Br3–H4
barrier: 38 ± 1 kcal/mol
reaction energy: 16 ± 1 kcal/mol

reactant: C[C@](Br)([C@@H](O)Br)[N:3](C)[NH:2][CH3:1]
product: C[C@](Br)([C@@H](O)Br)[NH:3]C.[CH2:1]=[NH:2]
bonds: broken C1–H4, N2–N3; formed N3–H4
barrier: 69 ± 2 kcal/mol
reaction energy: 4 ± 1 kcal/mol

reactant: CNN(C)[C@@:1](C)(Br)[C@H:2](Br)[OH:3]
product: Br[CH:2]=[O:3].CNN(C)[CH:1](C)Br
bonds: broken C1–C2, O3–H4; formed C1–H4
barrier: 71 ± 1 kcal/mol
reaction energy: 15 ± 1 kcal/mol

reactant: CN([NH:1]C)[C@@:2](Br)([C@@H](O)Br)[CH3:3]
product: C/[N+](=[N:1]\C)[C-:2](Br)C(O)Br.[CH4:3]
bonds: broken N1–H4, C2–C3; formed C3–H4
barrier: 85 ± 1 kcal/mol
reaction energy: 48 ± 1 kcal/mol